[R]C1=CC(=O)OC1=O with acetaldehyde enolate (addition): calculated barriers against R (electronic energies, gas phase; relative to the pair in contact; lowest routes found; ±2 kJ/mol)

R = methoxy: C=C[O-].COC1=CC(=O)OC1=O → C=COC1(OC)C=C([O-])OC1=O

| R | barrier (kJ/mol) | reaction energy (kJ/mol) |
|---|---|---|
| methoxycarbonyl | 4 | -17 |
| hydroxymethyl | 12 | -10 |
| benzyl | 20 | -12 |
| ethyl | 23 | -18 |
| tert-butyl | 25 | -9 |
| chloromethyl | 27 | -5 |
| methoxy | 37 | -8 |